Calculated reactions and barriers (gas phase, electronic energies; products apart; closed-shell steps only)

reactant: CNB(C)[CH:1]1C=NO[S:2]O1
product: CN/[B-](C)=[C:1]1\C=NO[SH+:2]O1
bonds: broken C1–H3; formed S2–H3
reaction energy: 1.83 ± 0.03 eV
barrier: 2.50 ± 0.03 eV

reactant: C[NH:1][B:2](C)[CH:3]1C=[N:4]OSO1
product: C/[N:1]=[B:2]/C.c1[cH:3]oso[nH:4]1
bonds: broken N1–H5, B2–C3; formed N4–H5
reaction energy: 1.83 ± 0.03 eV
barrier: 2.54 ± 0.03 eV

reactant: CO/C(CO)=[N:1]/[CH2:2][OH:3]
product: COC(CO)=[NH:1].[CH2:2]=[O:3]
bonds: broken N1–C2, O3–H4; formed N1–H4
reaction energy: 0.63 ± 0.02 eV
barrier: 2.10 ± 0.02 eV

reactant: OC/C([O:2][CH3:1])=[N:3]\CO
product: OCC(=[O:2])[N:3](CO)[CH3:1]
bonds: broken C1–O2; formed C1–N3
reaction energy: -0.95 ± 0.02 eV
barrier: 2.45 ± 0.02 eV

reactant: C[O:1][CH:2](C1CC1)[NH2:3]
product: C1CC1[CH:2]=[NH:3].C[OH:1]
bonds: broken O1–C2, N3–H4; formed O1–H4
reaction energy: 0.65 ± 0.02 eV
barrier: 2.30 ± 0.02 eV

reactant: C[O:1][CH:2](N)[CH:3]1CC1
product: C[OH:1].N[CH:2]=[C:3]1CC1
bonds: broken O1–C2, C3–H4; formed O1–H4
reaction energy: 1.25 ± 0.02 eV
barrier: 2.90 ± 0.02 eV

reactant: C1CC1[CH:3]([O:2][CH3:1])[NH2:4]
product: C1CC1[CH:3]=[O:2].[CH3:1][NH2:4]
bonds: broken C1–O2, C3–N4; formed C1–N4
reaction energy: 0.32 ± 0.02 eV
barrier: 3.26 ± 0.02 eV

reactant: CO[CH:1]([NH2:2])[CH:3]1C[CH2:4]1
product: CO[C@@H:1]1[C@@H:3]([NH2:2])C[CH2:4]1
bonds: broken C1–N2, C3–C4; formed C1–C4, N2–C3
reaction energy: -0.03 ± 0.02 eV
barrier: 4.13 ± 0.09 eV

reactant: CO[CH:1]([NH2:2])[CH:3]1CC1
product: C1C[CH2:3]1.CO[CH:1]=[NH:2]
bonds: broken C1–C3, N2–H4; formed C3–H4
reaction energy: 0.51 ± 0.02 eV
barrier: 4.41 ± 0.02 eV